Computed barriers and reaction energies (gas phase, electronic energies; products apart; closed-shell steps only)

reactant: CC1[NH:1][N:2]1[O:3][SiH2:4]O
product: CC([NH:1][SiH2:4]O)[N:2]=[O:3]
bonds: broken N1-N2, O3-Si4; formed N1-Si4
reaction energy: -13 ± 1 kcal/mol
barrier: 25 ± 1 kcal/mol

reactant: CC1[NH:1][N:2]1[O:3][SiH2]O
product: CC1[N:1]=[N:2]1.O[SiH2][OH:3]
bonds: broken N1-H4, N2-O3; formed O3-H4
reaction energy: -24 ± 1 kcal/mol
barrier: 39 ± 1 kcal/mol

reactant: CC1N[N:1]1[O:2][SiH2:3]O
product: CC1N[N:1]1[SiH:3](O)[OH:2]
bonds: broken N1-O2, Si3-H4; formed N1-Si3, O2-H4
reaction energy: -61 ± 1 kcal/mol
barrier: 54 ± 2 kcal/mol

---

reactant: C=[C:1]1[O:2][N:3](C#CN)[P:4]1F
product: C=[C:1]=[O:2].NC#C/[N:3]=[P:4]/F
bonds: broken C1-P4, O2-N3
reaction energy: -31 ± 1 kcal/mol
barrier: 5 ± 2 kcal/mol

reactant: C=[C:1]1[O:2][N:3](C#CN)[P:4]1F
product: C=[C:1]=[O:2].NC#C/[N:3]=[P:4]\F
bonds: broken C1-P4, O2-N3
reaction energy: -34 ± 1 kcal/mol
barrier: 6 ± 2 kcal/mol

---

reactant: CN[C:1]1(N)SC[C:2]1=C=S
product: C/[NH+]=[C:1](/N)SC[C:2]#C[S-]
bonds: broken C1-C2
reaction energy: 7 ± 1 kcal/mol
barrier: 12 ± 1 kcal/mol

reactant: CN[C:1]1(N)SC[C:2]1=C=S
product: C/[NH+]=[C:1](\N)SC[C:2]#C[S-]
bonds: broken C1-C2
reaction energy: 7 ± 1 kcal/mol
barrier: 14 ± 1 kcal/mol

---

reactant: CS[C:2]([SiH2]OC([SiH3:3])=[S:4])=[CH2:1]
product: CS[C:2]1([CH3:1])[SiH2]OC(=[SiH2:3])[S:4]1
bonds: broken Si3-H5; formed C1-H5, C2-S4
reaction energy: 12 ± 1 kcal/mol
barrier: 40 ± 1 kcal/mol

reactant: CS[C:2]([SiH2]OC(=S)[SiH3:3])=[CH2:1]
product: CS[C:2]1([CH3:1])[SiH2]OC(=S)[SiH2:3]1
bonds: broken Si3-H4; formed C1-H4, C2-Si3
reaction energy: -22 ± 1 kcal/mol
barrier: 50 ± 1 kcal/mol

reactant: CS[C:2]([SiH2]OC([SiH3:3])=[S:4])=[CH2:1]
product: CS[CH:2]1[SiH2]OC(=[SiH2:3])[S:4][CH2:1]1
bonds: broken Si3-H5; formed C1-S4, C2-H5
reaction energy: 12 ± 1 kcal/mol
barrier: 56 ± 1 kcal/mol

reactant: C=C([SiH2]OC([SiH3:1])=[S:2])SC
product: C=C([SiH2]OC(=[SiH2:1])[SH:2])SC
bonds: broken Si1-H3; formed S2-H3
reaction energy: 29 ± 1 kcal/mol
barrier: 56 ± 1 kcal/mol

---

reactant: O=C1C[CH:1]=[C:2]1C(F)CN(O)[SH:3]
product: O=C1C[CH2:1][C@@:2]12[C@H](F)CN(O)[S:3]2
bonds: broken S3-H4; formed C1-H4, C2-S3
reaction energy: -18 ± 1 kcal/mol
barrier: 42 ± 2 kcal/mol

reactant: O=C1CC=C1C(F)C[N:1]([OH:2])[SH:3]
product: O=C1CC=C1C(F)C[N:1]=[S:3].[OH2:2]
bonds: broken N1-O2, S3-H4; formed O2-H4
reaction energy: -5 ± 2 kcal/mol
barrier: 43 ± 1 kcal/mol

reactant: O=C1C[CH:1]=[C:2]1C(F)CN(O)[SH:3]
product: O=C1C[C@H:1]2[C@H:2]1[C@H](F)CN(O)[S:3]2
bonds: broken S3-H4; formed C1-S3, C2-H4
reaction energy: -11 ± 1 kcal/mol
barrier: 47 ± 1 kcal/mol

reactant: O=C1CC=C1C(F)C[N:1]([OH:2])[SH:3]
product: O=C1CC=C1C(F)C[N:1]=[O:2].[SH2:3]
bonds: broken N1-S3, O2-H4; formed S3-H4
reaction energy: 16 ± 1 kcal/mol
barrier: 57 ± 2 kcal/mol

reactant: O=C1C[CH:1]=[C:2]1C(F)CN(S)[OH:3]
product: O=C1C[CH2:1][C@@:2]12[C@H](F)CN(S)[O:3]2
bonds: broken O3-H4; formed C1-H4, C2-O3
reaction energy: -8 ± 1 kcal/mol
barrier: 62 ± 1 kcal/mol

---

reactant: O=C1N=C2CC[C@H]([C@H]1[BH2:1])[O:2]2
product: O=C1N=C2CC[C@@H]3[C@H]1[BH2-:1][O+:2]23
bonds: formed B1-O2
reaction energy: 6 ± 1 kcal/mol
barrier: 8 ± 1 kcal/mol

reactant: B[C@H:1]1[C:2](=O)N=C2CC[C@H:3]1[O:4]2
product: B/[CH:1]=[CH:3]/CCC(N=[C:2]=O)=[O:4]
bonds: broken C1-C2, C3-O4
reaction energy: -30 ± 1 kcal/mol
barrier: 22 ± 1 kcal/mol

---

reactant: CN(N)[CH:1](N)C(C)(N)[NH2:2]
product: CN(N)[C-:1](N)C(C)(N)[NH3+:2]
bonds: broken C1-H3; formed N2-H3
reaction energy: 62 ± 1 kcal/mol
barrier: 67 ± 1 kcal/mol

reactant: CN(N)[CH:1]([NH2:2])[C:3](C)(N)[NH2:4]
product: CN(N)[CH-:1][NH3+:2].C[C:3](N)=[NH:4]
bonds: broken C1-C3, N4-H5; formed N2-H5
reaction energy: 70 ± 1 kcal/mol
barrier: 70 ± 1 kcal/mol

---

reactant: C1N[SiH2][NH:2]C1=[NH:1]
product: C1N[SiH2][N:2]=C1[NH2:1]
bonds: broken N2-H3; formed N1-H3
reaction energy: 0 ± 1 kcal/mol
barrier: 47 ± 1 kcal/mol

reactant: C1N[SiH2:2]NC1=[NH:1]
product: C1N[SiH-:2][NH+]=C1[NH2:1]
bonds: broken Si2-H3; formed N1-H3
reaction energy: 33 ± 1 kcal/mol
barrier: 72 ± 1 kcal/mol

reactant: C1N[SiH2][NH:3][C:2]1=[NH:1]
product: C(N[SiH2][NH2:3])[C:2]#[N:1]
bonds: broken N1-H4, C2-N3; formed N3-H4
reaction energy: 3 ± 1 kcal/mol
barrier: 73 ± 1 kcal/mol

reactant: N1[SiH2]N[CH2:3][C:2]1=[NH:1]
product: N1[SiH2]N[C@H:3]2[NH:1][C@@H:2]12
bonds: broken C3-H4; formed N1-C3, C2-H4
reaction energy: 28 ± 1 kcal/mol
barrier: 80 ± 1 kcal/mol

reactant: N=C1[CH2:1]N[SiH2][NH:2]1
product: [NH-]C1=[CH:1]N[SiH2][NH2+:2]1
bonds: broken C1-H3; formed N2-H3
reaction energy: 56 ± 1 kcal/mol
barrier: 91 ± 1 kcal/mol

reactant: N=[C:1]1[CH2:2]N[SiH2][NH:3]1
product: N=[C:1]=[N:3][SiH2]N[CH3:2]
bonds: broken C1-C2, N3-H4; formed C2-H4
reaction energy: 8 ± 1 kcal/mol
barrier: 106 ± 1 kcal/mol